Computed barriers and reaction energies (electronic energies, gas phase; reactants and products apart; closed-shell steps only)

reactant: OS[N:3]1C[CH:2]1[NH2:1]
product: OS[NH:3]C[CH:2]=[NH:1]
bonds: broken N1–H4, C2–N3; formed N3–H4
reaction energy: -0.72 ± 0.02 eV
barrier: 1.30 ± 0.02 eV

reactant: NC1C[N:1]1S[OH:2]
product: NC1C[NH+:1]1S[O-:2]
bonds: broken O2–H3; formed N1–H3
reaction energy: 0.89 ± 0.02 eV
barrier: 1.78 ± 0.02 eV

reactant: N[CH:1]1[CH2:2][N:3]1SO
product: N[CH2:1]/[CH:2]=[N:3]/SO
bonds: broken C1–N3, C2–H4; formed C1–H4
reaction energy: -0.57 ± 0.02 eV
barrier: 1.89 ± 0.02 eV

reactant: N[CH:1]1N(SO)[CH2:2]1
product: N/[CH:1]=[N+](/SO)[CH2-:2]
bonds: broken C1–C2
reaction energy: 1.17 ± 0.02 eV
barrier: 2.04 ± 0.02 eV


reactant: NN1CSC[NH:1][C:2]1(F)[Cl:3]
product: NN1CSC[N:1]=[C:2]1F.[ClH:3]
bonds: broken N1–H4, C2–Cl3; formed Cl3–H4
reaction energy: 0.48 ± 0.03 eV
barrier: 0.66 ± 0.03 eV

reactant: NN1CSC[NH:1][C:2]1(Cl)[F:3]
product: NN1CSC[N:1]=[C:2]1Cl.[FH:3]
bonds: broken N1–H4, C2–F3; formed F3–H4
reaction energy: 0.53 ± 0.03 eV
barrier: 1.73 ± 0.03 eV

reactant: NN1C[S:1][CH2:2][NH:3]C1(F)Cl
product: NN(C[SH:1])C(F)(Cl)[N:3]=[CH2:2]
bonds: broken S1–C2, N3–H4; formed S1–H4
reaction energy: 0.85 ± 0.03 eV
barrier: 2.42 ± 0.03 eV

reactant: N[N:1]1[CH2:2]SCN[C:3]1(F)[Cl:4]
product: N/[N:1]=[C:3](\F)NCS[CH2:2][Cl:4]
bonds: broken N1–C2, C3–Cl4; formed C2–Cl4
reaction energy: 0.25 ± 0.03 eV
barrier: 3.07 ± 0.03 eV


reactant: BC(=C)NCO.C[C:1](N=O)([OH:2])[Br:3]
product: BC(=C)NCO.C[C:1](N=O)=[O:2].[BrH:3]
bonds: broken C1–Br3, O2–H4; formed Br3–H4
reaction energy: 0.68 ± 0.09 eV
barrier: 0.98 ± 0.09 eV

reactant: B[C:2](NCO)=[CH2:3].CC(Br)(N=O)[OH:1]
product: B[C@@H:2](NCO)[CH2:3][O:1][C@@](C)(Br)N=O
bonds: broken O1–H4; formed O1–C3, H4–C2
reaction energy: 0.04 ± 0.04 eV
barrier: 2.41 ± 0.04 eV


reactant: CC([OH+:2][CH2:1]B(O)O)=[O:3]
product: C/C([OH:2])=[O+:3]/[CH2:1]B(O)O
bonds: broken C1–O2; formed C1–O3
reaction energy: -0.67 ± 0.02 eV
barrier: 1.64 ± 0.02 eV


reactant: CC(=O)C[N:1](C)[C:2](C)(O)[OH:3]
product: CC(=O)C[NH:1]C.C[C:2](O)=[O:3]
bonds: broken N1–C2, O3–H4; formed N1–H4
reaction energy: -0.03 ± 0.03 eV
barrier: 1.48 ± 0.03 eV

reactant: CC(=O)CN(C)[C:1](C)([OH:2])[OH:3]
product: CC(=O)CN(C)[C:1](C)=[O:2].[OH2:3]
bonds: broken C1–O3, O2–H4; formed O3–H4
reaction energy: -0.25 ± 0.03 eV
barrier: 1.57 ± 0.03 eV

reactant: CN(C[C:1](C)=[O:2])C(C)(O)[OH:3]
product: CN1C[C@:1](C)([OH:2])[O:3][C@]1(C)O
bonds: broken O3–H4; formed C1–O3, O2–H4
reaction energy: -0.29 ± 0.03 eV
barrier: 1.66 ± 0.03 eV

reactant: CC(=O)CN(C)[C:1](O)([CH3:2])[OH:3]
product: CC(=O)CN(C)[C:1](O)=[O:3].[CH4:2]
bonds: broken C1–C2, O3–H4; formed C2–H4
reaction energy: -0.57 ± 0.03 eV
barrier: 3.08 ± 0.03 eV

reactant: CN(CC([CH3:1])=[O:2])C(C)(O)O
product: CN(CC(=[CH2:1])[OH:2])C(C)(O)O
bonds: broken C1–H3; formed O2–H3
reaction energy: 0.58 ± 0.03 eV
barrier: 3.16 ± 0.03 eV

reactant: CN(C(C)(O)O)[CH2:3][C:2](=O)[CH3:1]
product: CN(C(C)(O)O)[CH:3]=[C:2]=O.[CH4:1]
bonds: broken C1–C2, C3–H4; formed C1–H4
reaction energy: 1.37 ± 0.03 eV
barrier: 3.96 ± 0.03 eV


reactant: C[C@@H:1]1C[C@@:2]1(CF)[CH:3]=O
product: C[CH2:1]C[C:2](CF)=[C:3]=O
bonds: broken C1–C2, C3–H4; formed C1–H4
reaction energy: -0.11 ± 0.02 eV
barrier: 2.47 ± 0.02 eV

reactant: C[C@@H:1]1[CH2:2][C@:3]1(C=[O:4])CF
product: C/[CH:1]=[CH:2]/[C:3](=C\[OH:4])CF
bonds: broken C1–C3, C2–H5; formed O4–H5
reaction energy: 0.02 ± 0.02 eV
barrier: 2.51 ± 0.02 eV

reactant: C[C@H:1]1[CH2:2][C@@:3]1(C=[O:4])CF
product: C[C:1](=[CH2:2])/[C:3](=C\[OH:4])CF
bonds: broken C1–H5, C2–C3; formed O4–H5
reaction energy: 0.02 ± 0.02 eV
barrier: 2.71 ± 0.09 eV

reactant: FC[C@:3]1(C=[O:4])C[C@@H:2]1[CH3:1]
product: FC/[C:3](=C\[OH:4])C[CH:2]=[CH2:1]
bonds: broken C1–H5, C2–C3; formed O4–H5
reaction energy: 0.27 ± 0.02 eV
barrier: 2.87 ± 0.03 eV

reactant: C[C@@H:1]1C[C@:2]1(C=O)[CH2:3]F
product: C[CH2:1]C/[C:2](C=O)=[CH:3]/F
bonds: broken C1–C2, C3–H4; formed C1–H4
reaction energy: -0.23 ± 0.02 eV
barrier: 2.88 ± 0.09 eV

reactant: C[C@@H]1[CH2:1][C@:2]1(C=O)[CH2:3][F:4]
product: C[C@@H]1[CH2:1][CH2:3][C@:2]1(C=O)[F:4]
bonds: broken C1–C2, C3–F4; formed C1–C3, C2–F4
reaction energy: -0.11 ± 0.02 eV
barrier: 3.29 ± 0.02 eV